Isomers, calculated energies in kcal/mol (gas phase, electronic energies; best shapes found; ±0.6 kcal/mol)

C/C=C\C(=O)C#CCF < C/C=C\C(O)=C=C=CF < C=CC1C(=O)/C1=C\CF
0.0, 15.8, 18.6